Lowest calculated barriers found (gas phase, no zero-point energy; relative to the pair in contact; products in contact; closed-shell steps only; machine-learned potential, ±2 kJ/mol)

**CO.[N-]=C=NCN**

| product | barrier (kJ/mol) | reaction energy (kJ/mol) |
|---|---|---|
| CN(C#N)CN.[OH-] | 344 | 56 |